Easiest reactions found, calculated (gas phase, no zero-point energy; reactants and products apart; closed-shell steps only)

reaction, reaction energy, barrier (kcal/mol)
COC(F)(CCl)C(=O)O >> CO/C(=C/Cl)C(=O)O.F  +20.9 ± 0.6  60.8 ± 0.6
COC(F)(CCl)C(=O)O >> C=O.OC(O)=C(F)CCl  +40.4 ± 0.7  75.5 ± 0.7
COC(F)(CCl)C(=O)O >> CF.O=C(O)C(=O)CCl  +12.6 ± 0.6  78.0 ± 0.7
COC(F)(CCl)C(=O)O >> COC(=O)C(O)(F)CCl  -5.3 ± 0.6  78.7 ± 0.6
COC(F)(CCl)C(=O)O >> C=[O+][C-](F)CCl.O=CO  +73.3 ± 0.6  82.4 ± 0.6
COC(F)(CCl)C(=O)O >> CO[C@@]1(F)[C@H](Cl)C1(O)O  +42.3 ± 0.6  85.2 ± 0.6
F[C@@]12C[C@@H](CN1)/C(=C\Cl)O2 >> O/C(=C/Cl)C1CN=C(F)C1  -0.5 ± 0.7  47.2 ± 0.7
F[C@@]12C[C@@H](CN1)/C(=C\Cl)O2 >> O=C(CCl)C1C=C(F)NC1  +1.1 ± 0.7  51.9 ± 0.7
F[C@@]12C[C@@H](CN1)/C(=C\Cl)O2 >> O=C(CCl)C1CN=C(F)C1  -10.9 ± 0.7  56.2 ± 0.7
F[C@@]12C[C@@H](CN1)/C(=C\Cl)O2 >> F[C@@]12[CH-][C@@H](C[NH2+]1)/C(=C\Cl)O2  +64.5 ± 0.7  77.7 ± 0.7
F[C@@]12C[C@@H](CN1)/C(=C\Cl)O2 >> C=NC1(F)CC=C(CCl)O1  +5.4 ± 0.7  81.1 ± 0.7
C=C(F)C1CC1.O=CC(=O)C=P >> O=CC(=O)/C=P/CC(F)C1CC1  -25.4 ± 0.8  19.7 ± 0.9
C=C(F)C1CC1.O=CC(=O)C=P >> O=C/C(O)=C/P1CC1(F)C1CC1  -25.9 ± 0.8  33.0 ± 2.2
C=C(F)C1CC1.O=CC(=O)C=P >> O=CC(O)(C=P)CC(F)=C1CC1  -2.4 ± 0.8  36.1 ± 0.8
C=CNCC#CN=S >> [S-]N=C=C1CC=[NH+]C1  -7.8 ± 2.1  18.3 ± 2.1
C=CNCC#CN=S >> C=C=C(CC=N)N=S  -14.0 ± 2.1  29.5 ± 2.1
C=CNCC#CN=S >> C=CN1CC1=C=NS  +2.8 ± 2.1  46.6 ± 2.1
C=CNCC#CN=S >> C/C=N/CC#CN=S  -5.5 ± 2.1  65.4 ± 2.1
CP1C(F)=CC1(C)C >> C/P=C(\F)C=C(C)C  -0.3 ± 0.6  26.7 ± 0.6
CP1C(F)=CC1(C)C >> C/P=C(/F)C=C(C)C  +1.5 ± 0.6  35.9 ± 0.6
CP1C(F)=CC1(C)C >> C=P1=C(F)CC1(C)C  +44.9 ± 0.6  74.2 ± 0.6
CS[C@@]1(C)O[C@@H]1Cl >> CSC(Cl)C(C)=O  -21.6 ± 0.5  41.7 ± 0.5
CS[C@@]1(C)O[C@@H]1Cl >> C=C1OC1Cl.CS  +35.5 ± 0.5  79.7 ± 0.5